Loss of hydrogen fluoride, calculated barrier and reaction energy (electronic energies, gas phase; products apart; closed-shell steps only; from a machine-learned potential, ±0.03 eV)

barrier, reaction energy in eV
CC(C)[C@]1(F)CPC[C@@H]1F>>CC(C)C1(F)C=CPC1.F  2.59  0.60
CCCOC(=O)CC(C)F>>C/C=C/C(=O)OCCC.F  2.53  0.57
CCC[C@H](F)[C@H]1CCP1C>>CC/C=C/C1CCP1C.F  2.66  0.64
C[C@]1(F)ONC[C@@H](N)S1>>C=C1ONCC(N)S1.F  3.34  0.95
CC(F)/C(O)=C/C#CBr>>C=C/C(O)=C/C#CBr.F  2.85  0.50
C=N/C(C)=C(/F)C(C)O>>C=NC(C)=C=C(C)O.F  3.58  1.09